Calculated relative energies of isomers, kJ/mol (gas phase, electronic energies; best shapes found; from a machine-learned potential, ±1.7 kJ/mol)

| isomer | energy |
|---|---|
| O=C1CCC(CO)C(=O)O1 | 0 |
| O=C(O)CCC1COC1=O | 21 |
| O=C1OC(O)CC/C1=C\O | 51 |
| O=C=C(CO)CCC(=O)O | 95 |
| OCC1=C(O)OC(O)=CC1 | 158 |